Isomers by computed energy, kcal/mol (gas phase, no zero-point energy; best shapes found; ±0.5 kcal/mol)

C[C@@H](C=O)[Si@@H](C)N < C[SiH2]C(C)(N)C=O < C[SiH-]C(O)C(C)=[NH2+]
0.0, 30.4, 64.6